Calculated relative energies of isomers, kcal/mol (electronic energies, gas phase; best shapes found; from a machine-learned potential, ±0.7 kcal/mol)

C=CC(CS)C(C)=O < CC(=O)C/C=C\CS < C[C@H]1C=C[C@H](CS)O1 < C[C@]1(O)C[C@H]1/C=C\S
0.0, 0.8, 2.5, 19.0

CN(C)N1CC=CCOC1 < C=C/C=C\N(CO)N(C)C < CN(C)[NH+]1CC=C[CH-]OC1
0.0, 1.4, 54.1

CC1CN=C(N)NO1 < CC1CNC(=N)NO1 < C/C=C/N=C(/N)NO < C=CC/N=C(/N)NO < CC1CN=C([NH3+])[N-]O1 < CC1CN=C([NH-])[NH2+]O1
0.0, 3.6, 16.3, 22.0, 34.9, 39.8

N/C=N/C1=C(F)COC1=S < NC1=NC2=C(F)COC2S1 < N/C(S)=N/c1cocc1F < N=C1NC2=C(F)COC2S1 < C=C(F)/C(C=O)=N/C(N)=S < N=C=NC1=C(F)COC1S < NC1=N/C(=C(\F)C[O-])C=[S+]1
0.0, 4.7, 5.6, 8.1, 9.3, 20.6, 43.8

C=CC1=C(C)OC(=O)C(Cl)O1 < C=C[C@]1(C(C)=O)O[C@H](Cl)C1=O < C=C/C(OC(Cl)=C=O)=C(\C)O < C=C(O)/C(=C\C)OC(Cl)=C=O < C=CC(=O)C(C)(O)OC#CCl < C=CC1=C(C)OC([O-])=C(Cl)[OH+]1
0.0, 20.1, 42.9, 47.6, 53.5, 74.9

N#CCCC1CS1 < N#CC/C=C/CS < SC/C=C/C1C=N1
0.0, 4.7, 47.4